Calculated relative energies of isomers, kcal/mol (electronic energies, gas phase; best shapes found; from a machine-learned potential, ±0.7 kcal/mol)

| isomer | energy |
|---|---|
| C=C1C(=C)C(CC)NC1=S | 0.0 |
| C=C(C=C=CCC)C(=N)S | 40.0 |
| C#CC(CC)/N=C(\S)C=C | 48.4 |
| C#CC(CC)NC(S)=C=C | 70.5 |
| C#CC(CC)[NH2+]C([S-])=C=C | 87.0 |

---

| isomer | energy |
|---|---|
| CC1=C[C@@H](S)C[C@]1(C)C=O | 0.0 |
| C[C@@H]1[C@H]2S[C@H]2C[C@]1(C)C=O | 2.5 |
| C=C1[C@@H]2OC[C@@]1(C)C[C@@H]2S | 11.9 |
| C[C@@]12C=C(S)C[C@]1(C)[C@@H]2O | 16.1 |
| C/C(=C/C=S)C(C)(C)C=O | 17.0 |
| C=C1[C@H]2[C@@H](S)C[C@]1(C)[C@H]2O | 25.7 |
| C=C=CC(S)C/C(C)=C/O | 41.8 |